Isomers, calculated energies in kcal/mol (gas phase, no zero-point energy; best shapes found; from a machine-learned potential)

CC(C)OC(N)CNC=O  0.0
CC1(C)O[C@H](N)CN[C@@H]1O  2.7 ± 0.7
CC(C)(C=O)OC(N)CN  15.8 ± 0.7
CC(C)(O)C(O)NCC=N  15.8 ± 0.7

C#CCc1ccnc(C(=O)O)n1  0.0
C#C/C=C1\CC=NC(C(=O)O)=N1  23.9 ± 0.8
C=C=CC1C=C=NC(C(=O)O)=N1  68.4 ± 0.8

C=CCc1nccc(C)n1  0.0
C=C/C=C1/N=CC=C(C)N1  16.8 ± 0.7
C=C1CC12N=CCC(C)=N2  47.6 ± 0.7
CC1=N[C@]23C[C@@H]2C[C@H]1C=N3  55.7 ± 0.7
C=CCC1(C)C=CN=C=N1  64.1 ± 0.7

C[SiH](F)C=N  0.0
C[Si@H]1N[C@H]1F  50.8 ± 0.4
C/[SiH]=[NH+]\[CH-]F  72.7 ± 0.4
C=[SiH]C(N)F  74.2 ± 0.4

C=C/C=N/[SiH2]C(C)C  0.0
CC(C)=N/C=C\C[SiH3]  14.4 ± 0.6
C=C/C=N/C(C)(C)[SiH3]  21.5 ± 0.6
C/C=C\N1[SiH2]C1(C)C  24.1 ± 0.6
C/C=C/N1[SiH2]C1(C)C  24.7 ± 0.6
C=CCN1[SiH2]C1(C)C  31.2 ± 0.6
C=C[CH-][N+]([SiH3])=C(C)C  42.3 ± 0.6
CC(C)([SiH3])N1C=CC1  44.4 ± 0.6
C=C/C=[NH+]/C(C)(C)[SiH2-]  60.5 ± 2.1

NC(=S)C1(C=O)SC1=O  0.0
NC(=S)C(=C=S)OC=O  5.5 ± 0.6
NC(=S)C1(C=O)OC1=S  18.2 ± 0.6
[NH2+]=C1SC1(C=O)C(=O)[S-]  29.4 ± 0.6
NC(=S)[C@]12O[C@H]1OC2=S  34.7 ± 0.6
N=C(S)[C@]12O[C@H]1OC2=S  47.0 ± 0.6